Isomers by computed energy, eV (electronic energies, gas phase; best shapes found; ±0.03 eV)

CC1(C(=O)O)NCC[SiH2]1  0.00
C=C([SiH2]CCN)C(=O)O  0.42
C=C[SiH2]C(C)(N)C(=O)O  0.50
C=NC(C)([SiH2]C)C(=O)O  0.53
CC(=C=O)NCC[SiH2]O  0.54
CC([SiH2]CC=N)=C(O)O  0.75
C/C(=[NH+]/CC[SiH3])C(=O)[O-]  1.25

C=C1C=NC(C)=C(C)O1  0.00
C=CC1N=C(C)C(=C)O1  0.04
C=C/C=N\C(=C)C(C)=O  0.41
C=C(C)/C=N\C(C)=C=O  0.93
C=C=C/N=C(/C)C(C)=O  1.13
C=C=C=N/C(C)=C(/C)O  1.41
C=C=C/N=C(/C)C(=C)O  1.53
C=CC=[N+]=C(C)C(=C)[O-]  2.12